Calculated relative energies of isomers, kcal/mol (gas phase, no zero-point energy; best shapes found; ±0.6 kcal/mol)

C=C[C@](Cl)([C@H](C)F)[C@H](C)Cl  0
C[C@H](F)/C(=C\CCl)[C@H](C)Cl  1
C=C[C@H](C)C(Cl)(Cl)[C@H](C)F  3

---

N/C=C(/S)CC(F)F  0
N[C@H]1S[C@H]1CC(F)F  0
NCC(=S)CC(F)F  4
NC/C(S)=C\C(F)F  8
NCC(=S)C(F)CF  15